[R]CC(=O)O with formonitrile oxide (addition): computed barriers for 7 substituents R (electronic energies, gas phase; relative to separate molecules; lowest routes found; machine-learned potential, ±0.6 kcal/mol)

R = aminomethyl: C#[N+][O-].NCCC(=O)O → NCCC(=O)O/C=N\O

| R | barrier relative to R = H (kcal/mol) | reaction energy (kcal/mol) |
|---|---|---|
| aminomethyl | 1 | -22 |
| acetyl | 1 | -23 |
| bromo | 0 | -23 |
| carboxymethyl | 0 | -24 |
| H | 0 | -24 |
| trifluoromethyl | 0 | -22 |
| chloromethyl | 0 | -23 |
(R = H: 10 kcal/mol)